Lowest calculated barriers found (gas phase, electronic energies; products apart; from a machine-learned potential, ±3 kJ/mol)

CC1=C(N)C(F)(C#N)C1
* C=C(C)/C(N)=C(/F)C#N, reaction energy -22 kJ/mol, barrier 135 kJ/mol
* CC(=C=N)CC(F)=C=N, reaction energy 149 kJ/mol, barrier 260 kJ/mol
* CC1=C(N)C(C#N)=C1.F, reaction energy 173 kJ/mol, barrier 309 kJ/mol
* CC(=C=N)CC(F)C#N, reaction energy 25 kJ/mol, barrier 400 kJ/mol